Calculated reactions, lowest barriers found (gas phase, no zero-point energy; relative to separate molecules; products apart, ions in contact; closed-shell steps only)

reaction, barrier, reaction energy (kJ/mol)
C=CC/C(O)=[O+]/CF>>CC1C/C(=[O+]/CF)O1  107 ± 2  +9 ± 2
C=CC/C(O)=[O+]/CF>>C=CCC#[O+].C=O.F  132 ± 2  +72 ± 2
C=CC/C(O)=[O+]/CF>>FC/[O+]=C1/CCCO1  134 ± 2  -66 ± 2
C/C=C1/CC(OC)OC1=O>>C=CC1=C(O)OC(OC)C1  179 ± 2  +90 ± 2
C/C=C1/CC(OC)OC1=O>>C/C=C(\C=O)CC(=O)OC  304 ± 2  +13 ± 2
C/C=C1/CC(OC)OC1=O>>COC(C)C(=C=O)CC=O  315 ± 2  +129 ± 2
C/C=C1/CC(OC)OC1=O>>CCC(=C=O)CC(=O)OC  339 ± 2  +31 ± 2
C/C=C1/CC(OC)OC1=O>>C=CC(=C=O)CC(O)OC  390 ± 2  +130 ± 2
C/C=C1/CC(OC)OC1=O>>C/C=C1/C[C@H]2OC[C@]1(O)O2  411 ± 9  +69 ± 2
C/C=C1/CC(OC)OC1=O>>C[C@H]1CO[C@@H]2CC1=C(O)O2  455 ± 2  +184 ± 2
C=CC(=C)NO.S=C1NCCS1>>C=CC(CSC1=NCCS1)NO  134 ± 4  -35 ± 4
C=CC(=C)NO.S=C1NCCS1>>C=C=C(CSC1NCCS1)NO  233 ± 4  +76 ± 4
CC(C)(S)NCO>>CC(C)([S-])[NH2+]CO  135 ± 2  +69 ± 2
CC(C)(S)NCO>>C=O.CC(C)(N)S  179 ± 2  +70 ± 2
CC(C)(S)NCO>>C=NC(C)(C)S.O  253 ± 2  +58 ± 2
CC(C)(S)NCO>>C.CC(=S)NCO  354 ± 9  -4 ± 2
S=C=NC1=CCCOC1>>C=CC(=C)N=C=S.C=O  230 ± 3  +122 ± 3
S=C=NC1=CCCOC1>>C=C(CCC=O)N=C=S  310 ± 3  -1 ± 3
S=C=NC1=CCCOC1>>C=C/C=C(\CO)N=C=S  312 ± 3  +41 ± 3
S=C=NC1=CCCOC1>>C1=CCCOC=1.N#CS  358 ± 3  +295 ± 3
S=C=NC1=CCCOC1>>S=C/N=C1\C=CCOC1  372 ± 3  +70 ± 3
CC1CNCC(N)=N1>>CC1CNCC(=N)N1  195 ± 2  +8 ± 2
CC1CNCC(N)=N1>>C=C(N)/N=C/C.C=N  256 ± 2  +170 ± 2
CC1CNCC(N)=N1>>C[C@H]1CN2C[C@@]2(N)N1  315 ± 2  +114 ± 2
CC1CNCC(N)=N1>>C=NCC(N)/N=C/C  363 ± 2  +103 ± 2
CC1CNCC(N)=N1>>CNCC(C)N=C=N  412 ± 2  +80 ± 2
CC1CNCC(N)=N1>>C=NC/C(N)=N\CC  449 ± 2  +80 ± 2
CC1CNCC(N)=N1>>C/C=N\C(N)=C/NC  468 ± 3  +115 ± 2